Computed reactions, easiest found (gas phase, electronic energies; relative to separate molecules; products apart, ions in contact; machine-learned potential, ±0.8 kcal/mol)

C#[N+][O-].Cc1ccc(CS(=O)(=O)Cl)cc1
* CC1=CC=C(CS(=O)(=O)Cl)[C@@H]2C=NO[C@H]12, barrier 20.0 kcal/mol, ΔE = -13.8 kcal/mol

* * *

C=CC(=C)C.CS(=O)CS(=O)(=O)Cl
* CC(C)=CCC(S(C)=O)S(=O)(=O)Cl, barrier 43.9 kcal/mol, ΔE = -24.4 kcal/mol
* C/C=C(/C)CC(S(C)=O)S(=O)(=O)Cl, barrier 47.0 kcal/mol, ΔE = -22.4 kcal/mol
* CC1=CCOS(=O)(Cl)(CS(C)=O)C1, barrier 60.5 kcal/mol, ΔE = 36.6 kcal/mol

* * *

NN.O=C(O)CCS(=O)(=O)Cl
* NNC(O)(O)CCS(=O)(=O)Cl, barrier 34.8 kcal/mol, ΔE = -2.3 kcal/mol
* NNC(=O)CCS(=O)(=O)Cl.O, barrier 38.6 kcal/mol, ΔE = -7.6 kcal/mol
* NNS(=O)(O)(Cl)CCC(=O)O, barrier 48.1 kcal/mol, ΔE = 35.5 kcal/mol
* Cl.N=N.O=C(O)CCS(=O)O, barrier 48.3 kcal/mol, ΔE = 22.0 kcal/mol
* Cl.N[NH2+]S(=O)([O-])=CCC(=O)O, barrier 57.6 kcal/mol, ΔE = 21.2 kcal/mol
* N[NH3+].O=C(O)CC=S(=O)([O-])Cl, barrier 68.1 kcal/mol, ΔE = 25.3 kcal/mol

* * *

CO.O=S(=O)(Cl)Cc1ccco1
* COS(=O)(O)(Cl)Cc1ccco1, barrier 51.8 kcal/mol, ΔE = 31.4 kcal/mol
* COC1CC=C(CS(=O)(=O)Cl)O1, barrier 58.4 kcal/mol, ΔE = -7.1 kcal/mol
* CO[C@@H]1C=C[C@@H](CS(=O)(=O)Cl)O1, barrier 61.5 kcal/mol, ΔE = -3.3 kcal/mol

* * *

F.O=S(=O)(Cl)Cc1ccncc1
* O=S(=O)(Cl)CC1=CC(F)NC=C1, barrier 34.9 kcal/mol, ΔE = 8.1 kcal/mol
* O=S(=O)(Cl)CC1(F)C=CN=CC1, barrier 60.7 kcal/mol, ΔE = 20.7 kcal/mol
* O=S(=O)(Cl)CC1=CC=NC(F)C1, barrier 62.0 kcal/mol, ΔE = 16.6 kcal/mol
* O=S(=O)(Cl)C[C@@H]1C=CN=C[C@H]1F, barrier 69.2 kcal/mol, ΔE = 22.6 kcal/mol
* O=S(=O)(Cl)CC1=CC=NCC1F, barrier 69.3 kcal/mol, ΔE = 18.4 kcal/mol

* * *

CN(C)C(=O)CCCO
* CN(C)C1(O)CCCO1, barrier 39.5 kcal/mol, ΔE = 10.1 kcal/mol
* CNC.O=C1CCCO1, barrier 43.5 kcal/mol, ΔE = 12.8 kcal/mol
* C[NH+](C)/C([O-])=C/CCO, barrier 73.7 kcal/mol, ΔE = 36.4 kcal/mol
* C/N=C(\CCCO)OC, barrier 74.4 kcal/mol, ΔE = 19.6 kcal/mol
* CCCOC(=O)N(C)C, barrier 91.9 kcal/mol, ΔE = -6.2 kcal/mol
* C=O.CCC(=O)N(C)C, barrier 94.6 kcal/mol, ΔE = 21.2 kcal/mol

* * *

C#CCS(=O)(=O)Cl.C=COC
* COC(C)C=C=CS(=O)(=O)Cl, barrier 31.0 kcal/mol, ΔE = -26.4 kcal/mol
* C#CC=S(=O)(Cl)OC(C)OC, barrier 39.1 kcal/mol, ΔE = 16.9 kcal/mol
* C#CCS(=O)(O)(Cl)/C=C\OC, barrier 81.6 kcal/mol, ΔE = 37.8 kcal/mol

* * *

CC(N)/C=C\F.OCC1=NCC1
* C[C@@H](N)C[C@@H](F)[C@]1(CO)CC=N1, barrier 35.5 kcal/mol, ΔE = -25.9 kcal/mol
* C[C@@H](N)[C@@H](CF)[C@]1(CO)CC=N1, barrier 43.8 kcal/mol, ΔE = -22.8 kcal/mol